Computed activation energies (gas phase, electronic energies; relative to separate molecules)

product, barrier (kcal/mol)

Start: CS/C(C)=C(/CS)[SiH2]OC#N
C[C-]1C([SiH2]OC#N)CS[S+]1C	51.9 ± 0.8
CSC(C)(N=C=O)C(=[SiH2])CS	54.7 ± 0.8
CS[C@H](C)[C@@]1([SiH2]OC#N)CS1	60.8 ± 0.8
C#N.CC1=C(CS)[SiH]([O-])[S+]1C	62.2 ± 0.8
C.CC1=C(CS)[SiH](OC#N)S1	73.4 ± 0.8
CSC1(C)C(=N)O[SiH2]/C1=C/S	81.5 ± 0.8

Start: CC#CCBO.ClC1CSCS1
CC#CCB(O)C1(Cl)CSCS1.[H][H]	53.2 ± 0.8
C=C(BO)[C@H](C)[C@@]1(Cl)CSCS1	76.5 ± 2.2

Start: C1NOC2ON12.CC#C/C=C/N
CC1=C=C[C@H](N)O[C@@H]2ONCN12	36.1 ± 2.2
CC=C=C[C@H](N)[C@]12ONCN1O2	55.5 ± 0.8
CC(=C=CCN)C12ONCN1O2	74.4 ± 0.8

Start: Cc1cssc1=N.NCS/C=C/O
C[C@]1([C@@H](C=O)SCN)CSSC1=N	34.1 ± 0.9
C=C1C(=N)SS[C@H]1[C@H](CO)SCN	43.1 ± 0.9

Start: CSC(=O)CS.OC1(CBr)CO1
CS.O=C(CS)OC1(CBr)CO1	39.6 ± 0.9

Start: OC1CN=C1S
C=N/C(S)=C/O	28.5 ± 0.4
OC1CNC1=S	36.2 ± 0.4
C=N/C(S)=C\O	43.3 ± 0.4
OCCN=C=S	65.8 ± 0.5
S[C@]12NC[C@H]1O2	72.6 ± 0.5
C/N=C(/S)C=O	79.9 ± 0.4